Calculated reactions, lowest barriers found (gas phase, no zero-point energy; relative to the pair in contact; products in contact; closed-shell steps only; machine-learned potential, ±1.5 kJ/mol)

CC(=O)CN(C)C.[Cl-]
* C.CN(C)C=C=O.[Cl-], barrier 294 kJ/mol; ΔE = 109 kJ/mol

* * *

O.[C-]#CC=N
* [NH-]C=C=CO, barrier 126 kJ/mol; ΔE = 11 kJ/mol

* * *

C=C([O-])F.F
* CC([O-])(F)F, barrier 42 kJ/mol; ΔE = -9 kJ/mol
* CF.[C-]#[O+].[F-], barrier 223 kJ/mol; ΔE = 123 kJ/mol